Isomers by computed energy, kcal/mol (gas phase, no zero-point energy; best shapes found)

C=C(F)C(=C)Cl  0.0
C=C/C(Cl)=C/F  3.1 ± 0.4
C=C=C(Cl)CF  18.6 ± 0.4
C=C=C(F)CCl  19.1 ± 0.4
C=C1CC1(F)Cl  25.7 ± 0.4
FCC1=C(Cl)C1  38.3 ± 0.4

---

CC1CCOC1=N  0.0
CC1C=NOCC1  40.7 ± 0.5
C=CC(C)/C=N\O  50.8 ± 0.5
C=CC(C)CN=O  65.9 ± 0.5

---

C[C@@H]1N[C@H](F)C1=O  0.0
CC1=C(O)C(F)N1  15.2 ± 0.5
C[C@@H]1N2[C@H](F)[C@]12O  31.5 ± 0.5
CC1[NH+]2[C-](F)C12O  73.7 ± 0.5

---

CC(C=S)(CN)CC(=O)CCl  0.0
C[C@]1(CN)[C@H]2SCO[C@]21CCl  11.2 ± 0.8
CC(C=S)(CN)/C(=C/Cl)CO  15.8 ± 0.8
C[C@@](C=S)(CN)[C@@]1(CCl)CO1  24.6 ± 0.8

---

C/C=N\C#CC(C)(Br)C(C)=O  0.0
C=C(O)C(C)(Br)C#C/N=C\C  12.1 ± 0.8
C=C(O)C1(Br)CC1=C=NCC  24.4 ± 0.8

---

O=CCCCNSP  0.0
OCCC/C=N\SP  3.8 ± 0.6
POCCCCN=S  25.1 ± 2.1
PSN1CCCCO1  27.6 ± 0.6
C=CCCN(O)SP  41.7 ± 0.6

---

CC1=C(O)C(C)C(=O)O1  0.0
C=C1OC(=O)[C@@H](C)[C@@H]1O  2.1 ± 0.4
C=C1C(=O)O[C@@H](C)[C@H]1O  3.3 ± 0.4
CC(=O)C(O)C(C)=C=O  18.0 ± 0.4
CC(=C=O)/C(O)=C(/C)O  28.7 ± 0.4
C=C1C(=O)[C@@](C)(O)[C@@H]1O  33.7 ± 0.4
CC(=O)C1OC(O)=C1C  34.0 ± 0.4

---

CC/C(=N\C)C(N)[SiH2]O  0.0
CC/C(NC)=C(\N)[SiH2]O  1.0 ± 0.6
CC/C(NC)=C(\[NH3+])[SiH-]O  51.8 ± 0.6

---

CC/C(C)=C(/N)C=O  0.0
CC/C(C)=C(\N)C=O  0.1 ± 0.6
CCC1(C)OC=C1N  27.6 ± 0.6
CCC(C)OC=C=N  34.8 ± 0.6

---

CC1=NC(=N)CB(ON)O1  0.0
CC(=N)OB(CC#N)ON  3.4 ± 0.7
C=C1NC(=N)CB(ON)O1  7.3 ± 0.7
C=C(N)OB(CC#N)ON  13.6 ± 0.7
[CH-]=C1[NH2+]C(=N)CB(ON)O1  88.8 ± 0.7